[4+2] cycloaddition: 6 computed examples (electronic energies, gas phase; relative to separate molecules; from a machine-learned potential)

(reaction energy; kcal/mol)
C=CC=C.COc1ccco1 | C=C[C@@H]1C[C@@]2(OC)C=C[C@@H]1O2 | -12.1 ± 0.4
C=CC=C.O=CC=O | O=CC1CC=CCO1 | -28.7 ± 0.3
C=CC(=C)OC.O=CCF | COC1=CCC(CF)OC1 | -27.0 ± 0.7
C=CC(=C)C.FCc1ccco1 | C=C(C)[C@@H]1C[C@H]2C=C[C@]1(CF)O2 | -9.7 ± 0.8
c1ccc(Oc2ccco2)cc1.c1ccoc1 | C1=C[C@@H]2[C@@H]3C=C[C@@H](C(Oc4ccco4)=C3)[C@@H]2O1 | 15.5 ± 0.7
CP(C)C=O.c1c[nH]cn1 | CP(C)[C@@H]1O[C@H]2C=N[C@@H]1N2 | 10.1 ± 0.7